Calculated relative energies of isomers, kcal/mol (electronic energies, gas phase; best shapes found)

CO[C@@]1(C)COC[C@@H](C)C1 < COC(C)(C=O)CC(C)C < C=C(C)CC(C)(CO)OC < CO[C@@]1(C)C[OH+][CH-][C@@H](C)C1
0.0, 3.6 ± 0.4, 11.0 ± 0.4, 83.9 ± 0.4

C[C@@H]1C=CN=C[C@@H]1N < C[C@@H]1[C@@H]2C=NC[C@]12N < C=CC1(N)C=CNC1 < C=N/C=C\C(N)=C/C < C[C@@H]1C=CN2C[C@]12N < C/N=C\[C@@H]1C(=N)[C@@H]1C
0.0, 6.2 ± 0.6, 7.9 ± 0.6, 13.4 ± 0.6, 14.0 ± 0.6, 36.9 ± 0.6

CP(C)C1[O+]=CC=C1CO < CP(C)C1=[O+]C=CC1CO < CP(C)c1occc1C[OH2+]
0.0, 4.9 ± 0.7, 14.9 ± 0.7

N=C(O)[C@H]([SiH3])[C@H]1CO1 < O=C1NOCCC1[SiH3] < O=C1NOCC1C[SiH3] < OC1=NOCC1C[SiH3] < OC1=CC([SiH3])CON1 < O[C@@]12NOC[C@@H]1[C@H]2[SiH3] < NOC[C@H]1C(=O)[C@@H]1[SiH3]
0.0, 6.2 ± 0.6, 8.5 ± 0.6, 12.1 ± 0.6, 25.8 ± 0.6, 41.0 ± 0.6, 52.9 ± 0.6

CONC1=NN=CCC1 < CONC1=CCCN=N1 < CONC1CC=CN=N1 < C=C/N=N/C(=C)NOC < CC/C=N\N=C=NOC
0.0, 11.4 ± 0.6, 13.8 ± 0.6, 22.2 ± 0.6, 23.3 ± 0.6

Nc1cnoc1N < N=C1ON=CC1N < N#CC(N)/C=N\O < N=C/C(N)=C\N=O < N=C1ON[C@@H]2N[C@H]12 < N=C=C(N)/C=N\O < N=C1ON[C]C1N < N=C1O[N-]CC1=[NH2+]
0.0, 11.4 ± 0.5, 17.8 ± 0.5, 30.0 ± 0.5, 36.8 ± 0.5, 39.3 ± 0.5, 48.2 ± 0.5, 54.9 ± 2.1

CCC(CC=N)C(=O)Cl < CCC(C=O)CC(=N)Cl < CC[C@@H]1CC=NO[C@@H]1Cl < C=CNOC(Cl)/C=C/C < CC[C@@H]1C=C[N-][OH+][C@@H]1Cl
0.0, 4.5 ± 0.6, 33.9 ± 0.6, 64.8 ± 0.7, 93.2 ± 0.6

O=C1C[SiH](Cl)CO1 < OC1=C[SiH](Cl)CO1 < O=C=C[SiH](Cl)CO < O=CC[SiH](Cl)C=O < OC1=[O+]C[Si-](Cl)C1
0.0, 11.0 ± 0.5, 17.4 ± 0.5, 22.1 ± 0.5, 42.5 ± 0.5

CC1(C)CCC1(C#N)C=O < C[C@@]1(CC=O)CC[C@H]1C#N < CCC1(C)CC(O)=C1C#N < C[C@@]12CC[C@]1(C#N)[C@@H](O)C2 < CC1(CC=O)CCC1=C=N
0.0, 1.3 ± 0.7, 2.8 ± 0.7, 11.4 ± 0.7, 29.5 ± 0.7

COC(Br)/C=N\S < COC(Br)/C=[NH+]/[S-] < COC(Br)CN=S < COC1CN1SBr < COC(CBr)N=S < COCC(Br)N=S < C/[O+]=C(\Br)CN[S-]
0.0, 4.5 ± 2.1, 15.4 ± 2.1, 16.8 ± 2.1, 17.1 ± 2.1, 20.4 ± 2.1, 33.3 ± 2.1